[1,2] hydrogen shift: 12 computed examples (gas phase, electronic energies; closed-shell steps only; from a machine-learned potential)

barrier, reaction energy in kcal/mol
C[C@]1(O)CC[C@H](Cl)NN1 → CC1(O)CC[C-](Cl)[NH2+]N1: 84.8 ± 0.6, 59.7 ± 0.6
CC/C([SiH3])=C(/C)O → CCC([SiH2-])C(C)=[OH+]: 70.4 ± 2.1, 32.1 ± 0.5
CSC=C=C=C(C)CC=O → C/[S+]=C/C#CC(C)/C=C\[O-]: 59.8 ± 2.1, 46.6 ± 2.1
C/C=C(/C)C1=CNO1 → C/C=C(/C)C1[C]NO1: 61.6 ± 0.6, 33.9 ± 0.6
CO/C(=N/CS)C(=S)C=O → COC(/[NH+]=C/S)=C(/[S-])C=O: 68.3 ± 0.8, 12.2 ± 0.8
[C-]1=CCP=[O+]1 → [C]1CC=PO1: 15.1 ± 0.4, -20.0 ± 0.3
C=C1NNC=C1C → C=C1NN[C]C1C: 65.7 ± 0.5, 35.2 ± 0.5
C=C1NNC=C1C → C=C1[NH2+][N-]C=C1C: 54.3 ± 0.5, 26.8 ± 0.5
CO[C@H](C)[C@@](C)(NO)SS → CO[C@H](C)[C@@](C)([NH2+][O-])SS: 52.4 ± 0.7, 18.4 ± 0.7
CCB/C(C)=C/CN → CC/[BH-]=C(/C)CC=[NH2+]: 50.8 ± 0.6, 49.3 ± 2.1
C#CC(C)(C)/N=N/C → C#CC(C)(C)/N=[NH+]/[CH2-]: 66.4 ± 0.6, 19.5 ± 0.6
CCN(C)/C(=N\C)NC → [CH2-][NH2+]/C(=N/C)N(C)CC: 92.4 ± 0.6, 67.6 ± 0.7